Easiest reactions found, calculated (gas phase, no zero-point energy; products apart; ±2 kJ/mol)

reaction, barrier, reaction energy (kJ/mol)
O=P(O)(O)/C=C\Br>>O=P([O-])([OH2+])/C=C\Br  186  +131
O=P(O)(O)/C=C\Br>>C=CBr.O=P(=O)O  245  +163
O=P(O)(O)/C=C\Br>>OP(O)(O)=C=CBr  257  +167
O=P(O)(O)/C=C\Br>>O=P1(O)OC1CBr  279  +108